Calculated reactions, lowest barriers found (gas phase, no zero-point energy; relative to the pair in contact; products in contact; closed-shell steps only; from a machine-learned potential)

reactant: O=N[O-].OCc1ccco1
product: O=NC([O-])/C=C\C(=O)CO
barrier: 52 ± 1 kcal/mol
reaction energy: 13 ± 1 kcal/mol

reactant: O=N[O-].OCc1ccco1
product: O=N[O-].OC=C=C/C=C\O
barrier: 67 ± 1 kcal/mol
reaction energy: 28 ± 1 kcal/mol

reactant: CP(C)CO.O=N[O-]
product: C[P-]C.O=NOCO
barrier: 64 ± 1 kcal/mol
reaction energy: 43 ± 1 kcal/mol

reactant: CP(C)CO.O=N[O-]
product: CON=O.C[P-]CO
barrier: 98 ± 1 kcal/mol
reaction energy: 65 ± 1 kcal/mol

reactant: CCO.O=[N+]=O
product: CC=[OH+].O=[NH+][O-]
barrier: 19 ± 1 kcal/mol
reaction energy: -19 ± 1 kcal/mol

reactant: CCO.O=[N+]=O
product: CC=[OH+].O=NO
barrier: 34 ± 2 kcal/mol
reaction energy: -35 ± 1 kcal/mol

reactant: CCO.O=[N+]=O
product: CCO[N+](=O)O
barrier: 40 ± 1 kcal/mol
reaction energy: 0 ± 1 kcal/mol

reactant: O=[N+]=O.OCC1CC1
product: O=[N+]([O-])O.[CH2+]C1CC1
barrier: 9 ± 1 kcal/mol
reaction energy: 0 ± 1 kcal/mol

reactant: C=CCO.O=[N+]=O
product: C=CC=[OH+].O=[NH+][O-]
barrier: 16 ± 1 kcal/mol
reaction energy: -28 ± 1 kcal/mol

reactant: C=CCO.O=[N+]=O
product: O=[N+]1OCC1CO
barrier: 18 ± 1 kcal/mol
reaction energy: -34 ± 1 kcal/mol

reactant: C=CCO.O=[N+]=O
product: C=CCO[N+](=O)O
barrier: 38 ± 1 kcal/mol
reaction energy: -1 ± 1 kcal/mol

reactant: CP(C)CO.O=[N+]=O
product: O=[N+]([O-])O.[CH2+]P(C)C
barrier: 13 ± 1 kcal/mol
reaction energy: -24 ± 1 kcal/mol

reactant: CP(C)CO.O=[N+]=O
product: CP(C)CO[N+](=O)O
barrier: 38 ± 1 kcal/mol
reaction energy: 1 ± 1 kcal/mol

reactant: O=[N+]=O.OC[SiH3]
product: O=[NH+]O[SiH2]CO
barrier: 11 ± 1 kcal/mol
reaction energy: -62 ± 1 kcal/mol

reactant: O=[N+]=O.OC[SiH3]
product: O=[N+](O)OC[SiH3]
barrier: 41 ± 1 kcal/mol
reaction energy: 1 ± 1 kcal/mol

reactant: CCCO.O=[N+]=O
product: CC(C)O[N+](=O)O
barrier: 23 ± 1 kcal/mol
reaction energy: -6 ± 1 kcal/mol

reactant: CCCO.O=[N+]=O
product: O=[N+]([O-])CCC[OH2+]
barrier: 38 ± 1 kcal/mol
reaction energy: -20 ± 1 kcal/mol

reactant: CCCO.O=[N+]=O
product: CC[N+](=O)OCO
barrier: 44 ± 2 kcal/mol
reaction energy: -36 ± 1 kcal/mol

reactant: CS(=O)(=O)CO.O=[N+]=O
product: CS(=O)(=[OH+])CO[N+](=O)[O-]
barrier: 18 ± 1 kcal/mol
reaction energy: 7 ± 1 kcal/mol

reactant: CS(=O)(=O)CO.O=[N+]=O
product: CS(=O)(=O)C[OH+][O-].N#[O+]
barrier: 60 ± 1 kcal/mol
reaction energy: 54 ± 1 kcal/mol

reactant: CC(=O)CO.O=[N+]=O
product: C.O=[N+]([O-])OCC#[O+]
barrier: 43 ± 1 kcal/mol
reaction energy: 15 ± 1 kcal/mol